Substituent effects on [R]C1CO1 with cyanide, calculated (electronic energies, gas phase; relative to the pair in contact; lowest routes found; ±0.6 kcal/mol)

R = phenoxy: [C-]#N.c1ccc(OC2CO2)cc1 → N#CC(C[O-])Oc1ccccc1

| R | barrier (kcal/mol) | reaction energy (kcal/mol) |
|---|---|---|
| hydroxymethyl | 14 | -31 |
| H | 15 | -23 |
| methoxycarbonyl | 16 | -20 |
| 2-hydroxyethyl | 16 | -28 |
| 4-cyanophenyl | 20 | -20 |
| phenoxy | 22 | -15 |
| methylthio | 22 | -18 |